Calculated relative energies of isomers, kcal/mol (gas phase, electronic energies; best shapes found)

CC(=N)n1cccc1  0.0
CC(=N)C1=NC=CC1  12.3 ± 0.6
CC(=N)C1C=CC=N1  17.2 ± 0.6
CC(=N)C1C=CN=C1  20.1 ± 0.6
C=C([NH-])C1C=CC=[NH+]1  68.8 ± 2.1

C/C(C=O)=C(/C)C(C)F  0.0
CC(=C=O)[C@H](C)[C@@H](C)F  2.9 ± 0.6
C[C@@H]1[C@@](C)(F)[C@]1(C)C=O  8.4 ± 0.6